Calculated reactions (electronic energies, gas phase; relative to separate molecules; closed-shell steps only; ±0.4 kcal/mol)

Start: COCCCl.[SiH4]
  CCCl.CO[SiH3]   barrier 66.3 kcal/mol
  C.[SiH3]OCCCl   barrier 66.9 kcal/mol
  CCOC.[SiH3]Cl   barrier 68.8 kcal/mol
  COCC([SiH3])Cl.[H][H]   barrier 77.3 kcal/mol
  COC([SiH3])CCl.[H][H]   barrier 83.0 kcal/mol

Start: SCCl.[SiH4]
  [H][H].[SiH3]SCCl   barrier 47.6 kcal/mol
  [H][H].[SiH3]C(S)Cl   barrier 76.0 kcal/mol

Start: N#CCCl.[SiH4]
  [SiH3]/N=C/CCl   barrier 50.9 kcal/mol  (addition)
  N=C([SiH3])CCl   barrier 63.8 kcal/mol  (addition)
  N#CC([SiH3])Cl.[H][H]   barrier 73.1 kcal/mol
  CC#N.[SiH3]Cl   barrier 74.2 kcal/mol